Computed reactions, easiest found (gas phase, no zero-point energy; products apart; closed-shell steps only; from a machine-learned potential)

C#C[C@H]1C[C@H]1CF

| product | barrier (kJ/mol) | reaction energy (kJ/mol) |
|---|---|---|
| C=C=CC/C=C\F | 179 ± 2 | -24 ± 2 |
| C=C=CC/C=C/F | 186 ± 2 | -22 ± 2 |
| FCC1C=C=CC1 | 290 ± 9 | +110 ± 9 |
| C#CC1CC1=C.F | 303 ± 2 | +100 ± 2 |
| C=CCC=C=CF | 350 ± 2 | -4 ± 2 |
| C=C1[C@H]2[C@@H](CF)[C@@H]12 | 383 ± 9 | +47 ± 2 |

COC[C@H]1C[C@H]1CF

| product | barrier (kJ/mol) | reaction energy (kJ/mol) |
|---|---|---|
| COC/C=C(/C)CF | 303 ± 9 | -25 ± 2 |
| COCC(C)/C=C/F | 330 ± 2 | -29 ± 2 |
| COCCC/C=C\F | 345 ± 9 | -27 ± 2 |